Calculated relative energies of isomers, kcal/mol (electronic energies, gas phase; best shapes found)

CCC1CC(=O)OC1=O < O=C1CCCCC(=O)O1 < O=C(O)CC1CCC1=O < O=C(O)CC1CC=C1O < O=C1CCC1C=C(O)O < OC1=C[C@H]2CC[C@]2(O)O1
0.0, 7.9 ± 0.4, 21.8 ± 0.4, 32.3 ± 0.4, 42.7 ± 0.4, 78.7 ± 0.4

CC1=NC=CC1C#N < C=C1N=CCC1C#N < [C-]#[N+]C(=C)C(C)C#N < C=C=N/C=C\CC#N < C=C1N=CCC12C=N2
0.0, 1.7 ± 0.6, 21.0 ± 0.6, 27.7 ± 0.6, 41.4 ± 0.6

CCCC(=O)C(C)(C)N < CC(C)(N)C1CCCO1 < CC/C=C(\O)C(C)(C)N
0.0, 5.2 ± 0.6, 7.4 ± 0.6

CC#CC(=O)/C=C\C < CC#CC1=CCCO1 < CC=C=C1C=CCO1 < C=C=C=C1CCCO1 < CC#C[C-]1CCC=[O+]1 < CC#C[C-]1C=CC[OH+]1
0.0, 1.4 ± 0.3, 3.2 ± 0.3, 11.4 ± 0.3, 43.7 ± 2.0, 71.5 ± 0.3

C[SiH]1C=COCC1 < C[Si@H]1CC[C@H]1C=O < C=C[SiH](C)CC=O < C=C[SiH](C)/C=C\O
0.0, 3.4 ± 0.5, 3.9 ± 0.5, 11.2 ± 0.5

C[C@H]1C[C@H](O)C[C@@]1(Br)C#N < C=C1C[C@H](C)[C@@H](Br)C(=N)O1 < C=C1C[C@H](C)[C@@](Br)(C=N)O1 < C=C(O)CC(=N)/C(Br)=C\C < CC(=O)CC(C)C(Br)=C=N < C=C(O)CC(C)C(Br)=C=N
0.0, 9.1 ± 0.7, 16.1 ± 0.7, 25.3 ± 0.7, 27.0 ± 0.7, 37.5 ± 0.7

S=C1CCCN1 < CCCN=C=S < SC1=NCCC1 < C=C(S)/N=C\C
0.0, 9.1 ± 0.4, 10.4 ± 0.4, 32.0 ± 0.4

CC(C)/C(CC(O)(F)F)=P/O < CCC/C(CC(O)(F)F)=P/O < C=C(CC(O)(F)F)C(C)PO < C[C@H]1C[C@@]1(CC(O)(F)F)PO
0.0, 1.2 ± 0.8, 7.4 ± 0.8, 12.2 ± 0.8

CO[C@H]1C[C@]1(C)C=O < CO/C=C\C=C\OC < CO/C=C1\CC1OC
0.0, 12.2 ± 0.3, 34.0 ± 0.3

C=C=CC(Cl)(C#N)OC#N < C#CCC(Cl)(C#N)OC#N < N#CO/C(Cl)=C\N=C1C=C1 < C=C[C]N=C=C(Cl)OC#N < N#COC(Cl)=C=NC1=CC1 < N#COC#C/N=C1/CC1Cl < O=C=NN(C#CCl)C1=CC1 < ClC1=[O+][C-]=N/C1=N\C1=CC1
0.0, 0.3 ± 0.7, 31.8 ± 0.7, 39.0 ± 0.7, 54.7 ± 0.7, 55.6 ± 0.7, 66.9 ± 0.7, 73.2 ± 2.1